Lowest calculated barriers found (gas phase, electronic energies; products apart; closed-shell steps only; from a machine-learned potential)

Start: C/C=C1\CC(OC)C2(CC2)S1
- C/C=C1\C=CC2(CC2)S1.CO: ΔE = 50 ± 3 kJ/mol, Ea = 274 ± 3 kJ/mol
Start: [BH2-]([NH2+]C1C=N1)C1=NC1
- C[N+]#C[BH2-]NC1C=N1: ΔE = -73 ± 2 kJ/mol, Ea = 133 ± 2 kJ/mol
- [BH2-]1[NH2+][C@@H]2N[C@@H]2N2C=C12: ΔE = 63 ± 3 kJ/mol, Ea = 185 ± 2 kJ/mol
- N=CC(=[NH2+])[BH2-]C1=NC1: ΔE = -78 ± 2 kJ/mol, Ea = 252 ± 2 kJ/mol
- [CH]/N=C\[NH2+][BH2-]C1=NC1: ΔE = 76 ± 2 kJ/mol, Ea = 255 ± 2 kJ/mol
Start: C=CCC(Br)(NC)OC
- Br.C=C/C=C(\NC)OC: ΔE = 85 ± 3 kJ/mol, Ea = 71 ± 3 kJ/mol
- C/N=C(/CC(C)Br)OC: ΔE = -24 ± 3 kJ/mol, Ea = 173 ± 3 kJ/mol
- Br.C=CC/C(=N\C)OC: ΔE = 56 ± 3 kJ/mol, Ea = 263 ± 3 kJ/mol
Start: NC1(CC=O)N=N1
- N#N.N[C]CC=O: ΔE = -86 ± 2 kJ/mol, Ea = 92 ± 2 kJ/mol
- C=CO.N=C1N=N1: ΔE = 190 ± 2 kJ/mol, Ea = 263 ± 2 kJ/mol
- NC1(/C=C/O)N=N1: ΔE = 29 ± 2 kJ/mol, Ea = 283 ± 2 kJ/mol
Start: CCC=C1CC(=O)C1
- C/C=C/[C@]12C[C@@]1(O)C2: ΔE = 148 ± 1 kJ/mol, Ea = 220 ± 1 kJ/mol
- C=C=CCC.C=C=O: ΔE = 145 ± 1 kJ/mol, Ea = 258 ± 1 kJ/mol
- CC[C@@H]1[C@H]2CC(=O)[C@@H]12: ΔE = 19 ± 1 kJ/mol, Ea = 272 ± 1 kJ/mol
- CC/C=C1\C=C(O)C1: ΔE = 46 ± 1 kJ/mol, Ea = 325 ± 1 kJ/mol
Start: C[Si](N)(N)/C(=C/Br)CC(O)F
- C[Si](N)(N)/C(=C/Br)CC=O.F: ΔE = 57 ± 3 kJ/mol, Ea = 204 ± 3 kJ/mol
- C[Si](N)(N)[C@@H]1C[C@H](F)O[C@@H]1Br: ΔE = -25 ± 3 kJ/mol, Ea = 321 ± 3 kJ/mol
- C/C(=C\Br)[Si](C)(N)N.O=CF: ΔE = 51 ± 3 kJ/mol, Ea = 370 ± 3 kJ/mol